Computed reactions, easiest found (gas phase, electronic energies; products apart; ±3 kJ/mol)

reaction, barrier, reaction energy (kJ/mol)
C=C([C@@H](C)P)[C@H](N)CO>>C/C(=C/N)C(C)P.C=O  176  66
C=C([C@@H](C)P)[C@H](N)CO>>C/C(=C\N)C(C)P.C=O  194  68
C=C([C@@H](C)P)[C@H](N)CO>>C[C@H]1P[C@]1(C)[C@H](N)CO  229  -26
C=C([C@@H](C)P)[C@H](N)CO>>C=C(N)C(=C)C(C)P.O  294  24
C=C([C@@H](C)P)[C@H](N)CO>>C=C(CN)C(C)P.C=O  394  88